[1,3] hydrogen shift, calculated (gas phase, no zero-point energy; closed-shell steps only; from a machine-learned potential, ±0.6 kcal/mol)

(reaction energy; kcal/mol)
CC(O)=C=C1CO1 | CC(=O)/C=C1\CO1 | -28
COP(=O)(O)OCC(F)(F)F | C[OH+]P(=O)([O-])OCC(F)(F)F | 29
CO/C(C)=C(\SC)C(N)=O | CO/C(C)=C(\SC)C(=N)O | 14
COCCOP(=O)(O)OC | COCC[OH+]P(=O)([O-])OC | 25
COP(=O)(O)OC | COP(=O)([O-])[OH+]C | 31
COP(=O)(O)OCS(C)=O | COP(=O)(O)O[CH-][S+](C)O | 29
C=NCC(C)(O)C(=C)O | C=NCC(C)(O)C(C)=O | -13
[SiH3]C1NCOSN1 | [SiH2-]C1NCOS[NH2+]1 | 48
CC1=CNCN=C1C | C=C1NCNC=C1C | 6
CN/C=C/C(C)NC | C/N=C/CC(C)NC | -3
CCC(=O)C(P)=C(C)C | C/C=C(/O)C(P)=C(C)C | 11
CC1(C)OC1C=O | CC1(C)O/C1=C/O | 19
FCC1=NO[C@@]2(Cl)O[C@@H]12 | F/C=C1/NO[C@@]2(Cl)O[C@@H]12 | 13
CC1=NC(C)(C)CC(C)N1 | C=C1[N-]C(C)(C)CC(C)[NH2+]1 | 57
NC1=CCBC1=O | NC1=CCB=C1O | 46